C=C/C=C/C1CO1 with 6 partners: lowest computed barriers found (gas phase, no zero-point energy; relative to separate molecules; closed-shell steps only)

acetic acid: CC(=O)O[C@@H](C)/C=C/[C@H]1CO1, barrier 36.0 ± 0.5 kcal/mol, ΔE -13.2 ± 0.4 kcal/mol
pyrrole: C1=C[C@@H]2N[C@H]1C[C@H]2/C=C/[C@@H]1CO1, barrier 28.2 ± 0.8 kcal/mol, ΔE 0.9 ± 0.8 kcal/mol
pyridine: C1=C[C@@H]2C[C@@H](/C=C/[C@H]3CO3)[C@H]1C=N2, barrier 30.0 ± 1.0 kcal/mol, ΔE -1.7 ± 0.9 kcal/mol
phenol: C=CC[C@@H](Oc1ccccc1)[C@@H]1CO1, barrier 55.1 ± 0.6 kcal/mol, ΔE -9.2 ± 0.6 kcal/mol
imidazole: C1=C[C@@H]([C@H]2CO2)[C@H]2NC=N[C@H]2C1, barrier 29.2 ± 0.8 kcal/mol, ΔE -20.8 ± 0.8 kcal/mol
silane: [SiH3]C/C=C\CC1CO1, barrier 33.2 ± 0.6 kcal/mol, ΔE -26.6 ± 0.6 kcal/mol